Addition, calculated (electronic energies, gas phase; relative to separate molecules; closed-shell steps only; from a machine-learned potential)

barrier, reaction energy in kcal/mol
CC(S)CNN.N/C=C\Cl>>C[C@H](S)CN(N)[C@H](N)CCl  44.9 ± 0.7  -21.5 ± 0.7
CC(S)C=N.CC1CC1=S>>CC(C=N)S[SH+][C-]1CC1C  35.3 ± 0.7  22.5 ± 0.7
C=CC(N)=C=O.Cc1nc(P)co1>>CC1=NC(=P)C(CCC(N)=C=O)O1  32.3 ± 0.9  -16.9 ± 0.9
C=C(O)Br.C=CCNSC>>CSN/C=C/CC(C)(O)Br  38.3 ± 0.7  -37.5 ± 0.7
C/C(S)=N\C#N.FC1=CCCO1>>C=C(S)N(C#N)C1(F)CCCO1  35.0 ± 0.8  -15.6 ± 0.8
CCCC=C=S.N#CO/C=C/N>>CCC/C=C(\[S-])C(N)/C=[O+]\C#N  29.4 ± 2.2  21.2 ± 2.2